Calculated reaction path (gas phase, no zero-point energy; machine-learned potential, ±3 kJ/mol)

CC#CNC(F)(CS)[SiH2]O → CC#CNC1([SiH2]O)CS1.F (loss of hydrogen fluoride)

Reactant (Å):
C 0.47 -0.35 -3.74
C 0.22 0.20 -2.41
C -0.04 0.64 -1.32
N -0.28 1.15 -0.08
C -0.48 0.22 1.00
F -1.60 -0.60 0.70
C -0.87 1.02 2.23
S -1.15 -0.03 3.67
Si 1.04 -0.92 1.33
O 2.06 -0.94 0.06
H 1.54 -0.52 -3.91
H 0.12 0.35 -4.50
H -0.06 -1.29 -3.89
H -0.96 1.89 -0.10
H -0.05 1.69 2.50
H -1.76 1.62 2.02
H -2.14 -0.74 3.13
H 0.52 -2.25 1.65
H 1.77 -0.35 2.48
H 1.69 -0.69 -0.79

Transition state (Å), 124 kJ/mol above it:
C 0.26 -0.47 -3.73
C 0.01 0.09 -2.40
C -0.19 0.54 -1.30
N -0.49 1.09 -0.09
C -0.21 0.54 1.08
F -1.79 -0.86 1.08
C -0.65 1.27 2.30
S -1.08 0.00 3.53
Si 1.10 -0.83 1.39
O 2.11 -0.84 0.10
H 1.32 -0.64 -3.88
H -0.09 0.22 -4.49
H -0.27 -1.41 -3.85
H -1.15 1.85 -0.10
H 0.21 1.83 2.66
H -1.47 1.96 2.09
H -1.69 -0.71 2.30
H 0.48 -2.14 1.62
H 1.91 -0.32 2.49
H 1.73 -1.08 -0.75

Product (Å), at -8 kJ/mol:
C 0.24 -1.92 -2.98
C -0.08 -0.90 -1.99
C -0.40 -0.08 -1.16
N -0.66 0.86 -0.21
C -0.05 0.71 1.05
F -3.38 1.02 0.90
C -0.45 1.63 2.12
S -1.05 -0.05 2.51
Si 1.63 -0.13 1.12
O 2.63 0.47 -0.03
H 1.31 -2.16 -2.95
H 0.00 -1.57 -3.98
H -0.32 -2.83 -2.79
H -1.60 1.23 -0.22
H 0.31 1.99 2.80
H -1.23 2.34 1.89
H -2.86 0.51 1.49
H 1.44 -1.58 0.98
H 2.20 0.22 2.42
H 2.35 0.34 -0.93

Bond lengths, start to saddle to product (Å; atoms in order): C5–F6 1.42, 2.11, 3.35; S8–H17 1.34, 1.54, 2.15; C5–S8 2.77, 2.65, 1.93; F6–H17 2.49, 1.23, 0.94


CCCO/C(=C\F)CCN → C=C(CF)OCCC.C=N

Reactant (Å):
C 1.20 2.73 0.20
C 0.18 2.44 1.29
C -0.81 1.37 0.89
O -0.07 0.16 0.73
C -0.71 -0.97 0.33
C -2.01 -1.15 0.07
F -2.96 -0.20 0.19
C 0.25 -2.10 0.16
C 1.23 -1.86 -1.00
N 0.62 -1.77 -2.32
H 0.71 3.04 -0.72
H 1.79 1.84 -0.02
H 1.88 3.52 0.50
H 0.67 2.13 2.21
H -0.39 3.35 1.52
H -1.31 1.62 -0.05
H -1.57 1.23 1.66
H -2.40 -2.11 -0.23
H -0.30 -3.03 -0.01
H 0.81 -2.22 1.09
H 1.78 -0.94 -0.81
H 1.96 -2.67 -1.01
H 0.15 -2.64 -2.54
H -0.09 -1.06 -2.32

Transition state (Å), 230 kJ/mol above it:
C 0.39 3.20 0.19
C -0.14 2.44 1.40
C -0.88 1.17 1.02
O 0.09 0.24 0.50
C -0.38 -1.01 0.25
C -1.31 -1.24 -0.81
F -1.98 -0.16 -1.32
C 0.43 -2.08 0.58
C 1.51 -2.32 -1.07
N 0.78 -2.09 -2.18
H -0.43 3.50 -0.46
H 1.07 2.58 -0.39
H 0.92 4.10 0.50
H 0.67 2.18 2.08
H -0.84 3.06 1.96
H -1.64 1.37 0.27
H -1.35 0.72 1.89
H -1.98 -2.09 -0.69
H -0.04 -3.06 0.55
H 1.17 -1.94 1.35
H 2.32 -1.64 -0.81
H 1.70 -3.36 -0.84
H -0.47 -1.68 -1.67
H 0.99 -1.16 -2.53

Product (Å), at +83 kJ/mol:
C 0.56 2.68 -0.58
C 0.30 2.26 0.86
C -0.67 1.11 0.98
O -0.09 -0.04 0.33
C -0.86 -1.18 0.41
C -1.65 -1.46 -0.82
F -2.56 -0.43 -1.04
C -0.82 -1.98 1.47
C 2.40 -1.74 -1.01
N 1.72 -1.14 -1.91
H -0.37 2.92 -1.09
H 1.05 1.88 -1.14
H 1.21 3.55 -0.61
H 1.23 1.98 1.35
H -0.12 3.09 1.42
H -1.62 1.34 0.49
H -0.87 0.86 2.02
H -2.21 -2.39 -0.72
H -1.42 -2.87 1.50
H -0.17 -1.76 2.30
H 2.35 -1.48 0.05
H 3.05 -2.56 -1.30
H -1.01 -1.51 -1.70
H 1.16 -0.41 -1.47

Changing bonds at start, saddle and product (Å; atoms numbered as listed): C8–C9 1.53, 1.99, 4.06; N10–H23 1.01, 1.40, 2.76; C6–H23 3.71, 1.29, 1.09


CCNCC(N)=O → CCNCC(=N)O ([1,3] hydrogen shift)

Reactant (Å):
C -2.39 0.30 0.83
C -1.43 -0.41 -0.10
N -0.06 -0.00 0.16
C 0.90 -0.70 -0.68
C 2.30 -0.11 -0.61
N 2.35 1.15 -0.12
O 3.27 -0.73 -0.99
H -2.16 0.06 1.87
H -2.31 1.38 0.71
H -3.42 -0.00 0.64
H -1.66 -0.16 -1.14
H -1.56 -1.50 -0.01
H 0.16 -0.20 1.13
H 0.58 -0.60 -1.72
H 1.00 -1.77 -0.47
H 1.49 1.62 0.10
H 3.23 1.64 -0.13

Transition state (Å), 197 kJ/mol above it:
C -2.50 0.17 0.77
C -1.47 -0.47 -0.14
N -0.15 0.08 0.13
C 0.89 -0.56 -0.66
C 2.20 0.12 -0.49
N 2.45 1.29 0.02
O 3.32 -0.39 -0.88
H -2.28 -0.03 1.82
H -2.52 1.25 0.62
H -3.50 -0.22 0.56
H -1.71 -0.26 -1.18
H -1.49 -1.56 -0.02
H 0.06 -0.03 1.11
H 0.62 -0.50 -1.71
H 1.03 -1.63 -0.43
H 1.73 1.92 0.34
H 3.61 0.79 -0.38

Product (Å), at +51 kJ/mol:
C -2.52 0.20 0.77
C -1.47 -0.43 -0.13
N -0.16 0.15 0.15
C 0.90 -0.47 -0.62
C 2.20 0.27 -0.42
N 2.38 1.41 0.09
O 3.24 -0.45 -0.88
H -2.29 -0.00 1.82
H -2.54 1.28 0.63
H -3.51 -0.20 0.56
H -1.70 -0.23 -1.17
H -1.48 -1.52 -0.01
H 0.04 0.03 1.14
H 0.64 -0.42 -1.68
H 1.07 -1.53 -0.39
H 1.47 1.79 0.35
H 4.02 0.10 -0.75

Bond lengths, start to saddle to product (Å; atoms in order): N6–H17 1.00, 1.32, 2.27; O7–H17 2.52, 1.32, 0.96